Isomers by computed energy, kcal/mol (electronic energies, gas phase; best shapes found; machine-learned potential)

isomer,energy
CC1=C(CS)CCS1,0.0
SCC1=CCSCC1,3.2 ± 0.6
C=C1SCCC1CS,4.2 ± 0.6
C=C=C(CS)CCS,34.9 ± 0.6

isomer,energy
CCN1CC=NC(C(C)C)=N1,0.0
CC[NH+]1C=C[N-]C(C(C)C)=N1,19.6 ± 0.8
C=C/N=C(\N=N\CC)C(C)C,20.2 ± 0.8

isomer,energy
CC1(C)NCNOO1,0.0
CC(C)(NC=N)[OH+][O-],10.4 ± 0.6
CC(C)=NCNOO,13.2 ± 0.6
CC(C)=NCN[OH+][O-],55.3 ± 0.6

isomer,energy
C[C@@H](N)[C@@]1(C)NCCC1=N,0.0
C[C@@H](N)[C@@]1(C)NCC=C1N,1.9 ± 0.7
C=C=C(N)[C@](C)(N)[C@@H](C)N,25.5 ± 0.7

isomer,energy
C/C=C(/CC)N(C)C=O,0.0
CCC1=CCC(O)N1C,4.3 ± 0.6
C/C=C1/CCC(O)N1C,5.5 ± 0.6
CC/C(=N\C)C(C)C=O,10.3 ± 0.6
C=C[C@@]1(CC)[C@@H](O)N1C,33.8 ± 0.6

isomer,energy
CC1(C)N=CON1,0.0
CC1=NOCN1C,6.2 ± 0.5
C=NC/C(C)=[NH+]/[O-],26.1 ± 0.5
CC12CN1CON2,27.0 ± 0.5

isomer,energy
CC1=NSCC1(S)Br,0.0
C[C@@]12NSC[C@]1(Br)S2,10.4 ± 0.6
CC1=NSC1(S)CBr,17.5 ± 0.6
C=C1NSCC1(S)Br,18.2 ± 0.6
CS/N=C(/C)C(=S)Br,18.2 ± 0.6

isomer,energy
O=CC#CC1CCCC1,0.0
C=C(C#CC=O)CCC,11.8 ± 0.4
C=C1/C(=C\C=O)C1CC,21.9 ± 0.4
CCCC1=CC1=C=CO,53.5 ± 0.4
CCCC1=C=C=COC1,63.3 ± 0.4

isomer,energy
CC1(C)NC=CC1=O,0.0
CC1(N)CCC1=C=O,34.6 ± 0.6
C#CC(=O)C(C)(C)N,40.0 ± 0.6
C#CC(=O)C([CH2-])(C)[NH3+],99.4 ± 0.6

isomer,energy
BN/N=C(\C=C\N)OCC,0.0
B/N=N/C(CC=N)OCC,27.2 ± 0.7
BN=NC(/C=C/N)OCC,28.9 ± 0.7